Lowest calculated barriers found (gas phase, electronic energies; products apart; ±0.6 kcal/mol)

Reactions of C/N=C(\Cl)OC(C)(C)S
  CC(C)=S.CNC(=O)Cl   Ea = 13.9 kcal/mol   energy change -6.0 kcal/mol
  C=C(C)S.CNC(=O)Cl   Ea = 35.4 kcal/mol   energy change -1.6 kcal/mol
  C/N=C(/O)Cl.CC(C)=S   Ea = 49.8 kcal/mol   energy change +11.8 kcal/mol